Isomers by computed energy, kcal/mol (gas phase, electronic energies; best shapes found; ±0.6 kcal/mol)

| isomer | energy |
|---|---|
| C/C=C1/CNP(C)C1 | 0.0 |
| CCC12CNP(C1)C2 | 2.8 |
| C=PNCC(=C)CC | 20.0 |
| C/C=C(\C)C/N=P\C | 21.3 |
| C=PC/C(=C\C)CN | 29.6 |

| isomer | energy |
|---|---|
| CC1(O)CC(=O)CN1 | 0.0 |
| CC(=O)CC(=O)CN | 3.8 |
| C[C@@H]1CC(=O)[C@H](N)O1 | 5.3 |
| CC(=O)/C=C(/O)CN | 5.8 |
| CC(=O)C/C(O)=C/N | 9.1 |
| C/C(O)=C\C(=O)CN | 9.8 |
| CC(=O)C/C(O)=C\N | 13.0 |
| C=C(O)CC(=O)CN | 13.7 |
| CC(=O)CC1(O)CN1 | 22.0 |

| isomer | energy |
|---|---|
| C=N/N=C/C=C(\O)CC(N)Cl | 0.0 |
| C=N/N=C/CC(=O)CC(N)Cl | 3.2 |
| C/N=N/C=C\C(O)=C\C(N)Cl | 13.6 |
| C=[NH+]/N=C/C=C(/[O-])CC(N)Cl | 21.1 |
| C=NN1C=C[C@@]1(O)C[C@@H](N)Cl | 32.3 |

| isomer | energy |
|---|---|
| CCCN[Si](F)=S | 0.0 |
| C[C@@H]1CN[Si@]1(F)S | 3.8 |
| C[C@@H]1C[NH2+][Si@]1(F)[S-] | 4.2 |
| C[C@H](C=N)[Si@H](F)S | 23.6 |